Calculated reaction path (gas phase, no zero-point energy; ±0.4 kcal/mol)

C=C(Br)CSP → C=C(C)Br.P=S

Reactant (Å):
C -1.037 -0.756 1.122
C -0.721 0.431 0.612
Br -2.086 1.622 0.058
C 0.668 0.923 0.401
S 1.129 1.120 -1.354
P 1.057 -0.817 -2.143
H -2.060 -1.072 1.248
H -0.244 -1.425 1.427
H 0.796 1.915 0.829
H 1.371 0.236 0.873
H 1.747 -1.501 -1.113
H -0.219 -1.208 -1.675

Transition state (Å), 26.6 kcal/mol above it:
C -0.453 -1.075 0.713
C -0.498 0.327 0.804
Br -2.087 1.174 0.255
C 0.687 1.077 0.739
S 1.347 0.946 -1.266
P 0.783 -0.854 -1.998
H -1.387 -1.621 0.747
H 0.369 -1.547 1.244
H 0.616 2.153 0.818
H 1.539 0.638 1.242
H -0.022 -1.242 -0.492
H -0.496 -0.506 -2.521

Product (Å), at +10.1 kcal/mol:
C -0.082 -1.418 0.943
C -0.383 0.028 0.759
Br -1.935 0.365 -0.287
C 0.334 1.058 1.191
S 1.685 0.573 -1.982
P 0.063 0.008 -2.866
H -0.923 -1.934 1.406
H 0.798 -1.530 1.573
H 0.061 2.080 0.985
H 1.226 0.866 1.772
H 0.110 -1.886 -0.022
H -0.554 1.257 -3.188

Changing bonds at start, saddle and product (Å; atoms numbered as listed): C4-S5 1.83, 2.12, 3.48; P6-H11 1.42, 1.75, 3.42; C1-H11 3.65, 1.29, 1.09